Partners for C=CCCBr: lowest calculated barriers found (gas phase, electronic energies; relative to separate molecules; closed-shell steps only; ±0.5 kcal/mol)

- methyl vinyl ether → COCCC/C=C\CBr (barrier 36.4 kcal/mol, reaction energy -22.6 kcal/mol)
- methanethiol → CSC(C)CCBr (barrier 44.1 kcal/mol, reaction energy -25.1 kcal/mol)
- phosphaethene → CPC/C=C/CBr (barrier 15.0 kcal/mol, reaction energy -31.3 kcal/mol)
- phosphine → CC(P)CCBr (barrier 44.1 kcal/mol, reaction energy -25.7 kcal/mol)
- hydrazine → NNCCCCBr (barrier 51.7 kcal/mol, reaction energy -20.5 kcal/mol)
- formic acid → CC(CCBr)OC=O (barrier 34.1 kcal/mol, reaction energy -19.5 kcal/mol)